Calculated reaction energies (electronic energies, gas phase; relative to separate molecules; products apart, ions in contact)

reactant: C/N=C(\C=[CH2:1])C=[S:2]
product: C[N-]C1=C[CH2:1][S+:2]=C1
bonds: formed C1–S2
reaction energy: 22.3 ± 2.1 kcal/mol

reactant: S=C/C(C=[CH2:1])=N/[CH3:2]
product: S=C/C(=C/[CH3:1])N=[CH2:2]
bonds: broken C2–H3; formed C1–H3
reaction energy: -4.1 ± 0.5 kcal/mol

reactant: C=C/C([CH:1]=S)=[N:2]\C
product: C=CC(=[C:1]=S)[NH:2]C
bonds: broken C1–H3; formed N2–H3
reaction energy: 6.3 ± 0.5 kcal/mol

reactant: C=C/C(C=[S:1])=N\[CH3:2]
product: C=C/C(=C\[SH:1])N=[CH2:2]
bonds: broken C2–H3; formed S1–H3
reaction energy: -0.8 ± 0.5 kcal/mol

reactant: S=C/[C:3](=N/[CH3:4])[CH:2]=[CH2:1]
product: S=C[C:3]1(N=[CH2:4])[CH2:1][CH2:2]1
bonds: broken C4–H5; formed C1–C3, C2–H5
reaction energy: 7.2 ± 0.5 kcal/mol

reactant: C/N=C(\C=[CH2:1])[CH:2]=S
product: C[N-]/C(=C/[CH3:1])[C:2]#[S+]
bonds: broken C2–H3; formed C1–H3
reaction energy: 48.8 ± 2.1 kcal/mol

* * *

reactant: CC/[C:2](Br)=C/N=[CH2:1]
product: CC[C:2]1(Br)C=N[CH2:1]1
bonds: formed C1–C2
reaction energy: 4.1 ± 0.5 kcal/mol

reactant: C[CH2:2]/C(Br)=C/N=[CH2:1]
product: C/[CH:2]=C(Br)/C=N/[CH3:1]
bonds: broken C2–H3; formed C1–H3
reaction energy: -3.2 ± 0.5 kcal/mol

reactant: Br/[C:2](=C\N=[CH2:1])C[CH3:3]
product: Br[C:2]1(/C=N/[CH3:1])C[CH2:3]1
bonds: broken C3–H4; formed C1–H4, C2–C3
reaction energy: 6.7 ± 0.5 kcal/mol

* * *

reactant: C=NC1=C[CH:1](O)[CH2:2]1
product: C=NC(/C=[CH:1]/O)=[CH2:2]
bonds: broken C1–C2
reaction energy: -10.5 ± 0.5 kcal/mol

reactant: C=NC1=C[CH:1](O)[CH2:2]1
product: C=NC(/C=[CH:1]\O)=[CH2:2]
bonds: broken C1–C2
reaction energy: -15.1 ± 0.5 kcal/mol

reactant: OC1CC(N=[CH2:1])=[CH:2]1
product: O[C@@H]1CC2=N[CH2:1][C@@H:2]21
bonds: formed C1–C2
reaction energy: 28.6 ± 0.5 kcal/mol

reactant: C=NC1=[CH:1][CH:2]([OH:3])C1
product: C=NC(C[CH:2]=[O:3])=[CH2:1]
bonds: broken C1–C2, O3–H4; formed C1–H4
reaction energy: -14.3 ± 0.5 kcal/mol

reactant: C=NC1=C[CH:1]([OH:2])[CH2:3]1
product: C=N/C(=C/[CH:1]=[O:2])[CH3:3]
bonds: broken C1–C3, O2–H4; formed C3–H4
reaction energy: -19.7 ± 0.5 kcal/mol

reactant: O[CH:2]1C=C(N=[CH2:1])C1
product: O[C:2]1=C/C(=N/[CH3:1])C1
bonds: broken C2–H3; formed C1–H3
reaction energy: -6.9 ± 0.5 kcal/mol

* * *

reactant: C/[CH:2]=C(/N)CCl.S=C=C=C=N[OH:1]
product: C[CH2:2]C(=[NH2+])CCl.S=C=C=C=N[O-:1]
bonds: broken O1–H3; formed H3–C2
reaction energy: -6.4 ± 0.8 kcal/mol

* * *

reactant: C=[C:4]=C/C=[CH:5]/C.FC1OCN2[S+:1]3[CH-:2][C:3]123
product: C=[C:4]1C=C[C@H:5](C)[C@@:3]23[C@H](F)OCN2[S:1][C@H:2]31
bonds: broken S1–C3; formed C2–C4, C3–C5
reaction energy: -66.7 ± 1.0 kcal/mol

reactant: C=[C:2]=C/C=[CH:3]/C.F[CH:1]1OCN2[S+]3[CH-]C231
product: C=[CH:2]/C=C\[CH:3](C)[C:1]1(F)OCN2[S+]3[CH-]C231
bonds: broken C1–H4; formed C1–C3, H4–C2
reaction energy: -38.6 ± 1.0 kcal/mol

reactant: C=[C:2]=C/C=[CH:3]/C.F[CH:1]1OCN2[S+]3[CH-]C231
product: C=[C:2](/C=C\[CH2:3]C)[C:1]1(F)OCN2[S+]3[CH-]C231
bonds: broken C1–H4; formed C1–C2, H4–C3
reaction energy: -34.5 ± 1.0 kcal/mol

* * *

reactant: FC1(Br)C[NH:1][N:2]1[SH:3]
product: FC(Br)(C[NH2:1])[N:2]=[S:3]
bonds: broken N1–N2, S3–H4; formed N1–H4
reaction energy: -14.3 ± 2.1 kcal/mol

reactant: F[C:1]1([Br:2])N(S)N[CH2:3]1
product: F[C:1]1=[CH:3]NN1S.[BrH:2]
bonds: broken C1–Br2, C3–H4; formed Br2–H4
reaction energy: 30.7 ± 0.5 kcal/mol

reactant: F[C:1]1([Br:2])N(S)N[CH2:3]1
product: F[C@H:1]1N(S)N[C@H:3]1[Br:2]
bonds: broken C1–Br2, C3–H4; formed C1–H4, Br2–C3
reaction energy: 2.0 ± 0.5 kcal/mol

* * *

reactant: C[C:1]1(N=[S:2])CNN[CH2:3][NH:4]1
product: C/[C:1](CNN[CH:3]=[NH:4])=N/[SH:2]
bonds: broken C1–N4, C3–H5; formed S2–H5
reaction energy: -17.6 ± 2.1 kcal/mol

reactant: C[C:1]1(N=[S:2])CNN[CH2:3][NH:4]1
product: C/[C:1](CNN[CH:3]=[NH:4])=N\[SH:2]
bonds: broken C1–N4, C3–H5; formed S2–H5
reaction energy: -18.8 ± 2.1 kcal/mol

reactant: C[C:1]1(N=S)[CH2:2][NH:3]NC[NH:4]1
product: C/[C:1](=N\[S-])[NH2+:4]CN[N:3]=[CH2:2]
bonds: broken C1–C2, N3–H5; formed N4–H5
reaction energy: 18.7 ± 2.1 kcal/mol

reactant: CC1(N=S)CN[NH:1]C[NH:2]1
product: CC1(N=S)CN[N-:1]C[NH2+:2]1
bonds: broken N1–H3; formed N2–H3
reaction energy: 31.3 ± 2.1 kcal/mol

* * *

reactant: CC(N)/[CH:3]=[C:2](\C)[PH:1]C
product: C[C@@H](N)[C@H:3]1[P:1](C)[C@H:2]1C
bonds: broken P1–H4; formed P1–C3, C2–H4
reaction energy: -3.6 ± 0.6 kcal/mol

reactant: CP/C(C)=[CH:1]/C(C)[NH2:2]
product: CP/C(C)=[C-:1]/C(C)[NH3+:2]
bonds: broken C1–H3; formed N2–H3
reaction energy: 69.1 ± 0.6 kcal/mol

reactant: CP/[C:1](C)=[CH:2]/C(C)[NH2:3]
product: CP[C@@H:1](C)[C@@H:2]1[C@@H](C)[NH:3]1
bonds: broken N3–H4; formed C1–H4, C2–N3
reaction energy: 10.3 ± 0.6 kcal/mol

reactant: CC(N)/C=[C:2](/[PH:1]C)[CH3:3]
product: CC(N)C=[C:2]=[P:1]C.[CH4:3]
bonds: broken P1–H4, C2–C3; formed C3–H4
reaction energy: 26.5 ± 0.6 kcal/mol